Computed reactions and their energies (gas phase, electronic energies; products apart; closed-shell steps only; from a machine-learned potential, ±0.7 kcal/mol)

{"reactant": "CS[C@@]1(F)CCCC[C@@H]1O", "reactions_kcal_mol": [{"product": "CS[C]CCCCC=O.F", "reaction_energy": 71.8, "type": "loss of hydrogen fluoride"}, {"product": "CO[C@H]1CCCC[C@]1(F)S", "reaction_energy": 11.1}, {"product": "CCCCC(F)(C=O)SC", "reaction_energy": 16.6}]}